[1,3] hydrogen shift, calculated reaction energy (electronic energies, gas phase; closed-shell steps only; machine-learned potential)

(reaction energy; eV)
COC/C(N)=C(/N)O → COC/C(N)=C(/[NH3+])[O-]: 0.84 ± 0.02
C=CCO/C(O)=C(\F)S → C=CCOC(=O)C(F)S: -1.02 ± 0.03
C=C(NC)NN → C=C([N-]N)[NH2+]C: 1.68 ± 0.02
C/C=C(\C)NNC → CC/C(C)=N/NC: -0.52 ± 0.02
CSC(C)(F)C(C)=S → C=C(S)C(C)(F)SC: 0.07 ± 0.02
C=C=CCCCC(C)=S → C=C=CCCCC(=C)S: 0.18 ± 0.03
CC1(S)C(=O)CCC=C1O → CC1(S)C(=O)CCCC1=O: -0.38 ± 0.03
CCO/C(N)=C/C(=O)N=O → CC[OH+]C(=N)/C=C(/[O-])N=O: 2.26 ± 0.09
CC#CC(=O)C(O)CO → CC#C/C(O)=C(\O)CO: 0.43 ± 0.02
N=C1COC(N)/C1=N\CN → NC/N=C1/C(N)=COC1N: -0.21 ± 0.03